Computed activation energies (gas phase, electronic energies; relative to separate molecules; machine-learned potential, ±0.8 kcal/mol)

product, barrier (kcal/mol)

# C=CNC(=C)C.CC(C)C=N
C=C(C)/N=C/CC(N)C(C)C	22.8